Computed reactions, easiest found (gas phase, no zero-point energy; products apart; ±3 kJ/mol)

reaction, reaction energy, barrier (kJ/mol)
O=CC1(S)CCOCO1>>O[C@H]1S[C@@]12CCOCO2  12  147
O=CC1(S)CCOCO1>>O=CC(=S)CCOCO  43  165
O=CC1(S)CCOCO1>>S=C1CCOCO1.[C-]#[O+].[H][H]  109  272
O=CC1(S)CCOCO1>>O=C/C(S)=C\COCO  51  325
O=CC1(S)CCOCO1>>CCOCOC(=S)C=O  36  336
O=CC1(S)CCOCO1>>C=CC(S)(C=O)OCO  57  340